Addition, calculated barrier and reaction energy (electronic energies, gas phase; relative to separate molecules; closed-shell steps only; ±3 kJ/mol)

barrier, reaction energy in kJ/mol
C/C=C(/F)Cl.O=CBr | C=C[C@](F)(Cl)[C@H](O)Br | 145 | -51
C#N.CSC(=O)CC(N)=O | CSC(=O)CC(=N)OC=N | 129 | 41
C=CC=C.CSC(=O)COc1ccccc1 | C=C=CCC(O)(COc1ccccc1)SC | 225 | 37
CNC.CSC(=O)CC#N | CSC(=O)CC(=N)N(C)C | 191 | -63
CSC(=O)CC(C)=O.NO | CSC(O)(CC(C)=O)ON | 175 | -20
C=P.CSC(=O)CC1CO1 | CPO/C(=C\C1CO1)SC | 111 | -71
CSC(=O)CCN.c1cc[nH]c1 | CSC(=O)CCNC1CC=CN1 | 288 | 18
C=P.CSC(=O)CBr | CS/C(=C/Br)OCP | 167 | 22
BO.CSC(=O)CB(O)O | CSC(CB(O)O)OBO | 72 | -182
CSC(=O)CC(F)(F)F.c1c[nH]cn1 | CS[C@](O)(CC(F)(F)F)[C@@H]1C=NC=N1 | 186 | 47